Addition, calculated barrier and reaction energy (electronic energies, gas phase; relative to separate molecules; closed-shell steps only)

barrier, reaction energy in kcal/mol
- C=COC.CSCN=C=N → COC(C)CSCN=C=N: 88.5 ± 0.7, -21.0 ± 0.7
- O=C1C=C(CF)C(=O)N1.O=CO → O=COC1(CF)CC(=O)NC1=O: 33.9 ± 0.8, -13.4 ± 0.8
- C=CC=C.N#CCCN=C=N → C=CCCN=C=NCCC#N: 59.8 ± 0.8, -14.7 ± 0.8
- CC(C)CN=C=N.F → CC(C)CNC(=N)F: 28.1 ± 0.6, -19.4 ± 0.6
- Cl.Nc1ccc(C2=CC(=O)NC2=O)cc1 → Nc1ccc(C2(Cl)CC(=O)NC2=O)cc1: 29.9 ± 1.1, -9.6 ± 1.1
- C=P.CSC1=CC(=O)NC1=O → CPOC1=NC(=O)C(SC)=C1: 23.9 ± 0.8, -13.6 ± 0.8
- C1=CCC=C1.C=CCN=C=N → C=CCN=C=NC1C=CCC1: 42.3 ± 0.8, -14.0 ± 0.8
- C=CC=C.N#CCCN=C=N → C/C=C\CN=C=NCCC#N: 43.2 ± 0.8, -15.4 ± 0.8
- C#[N+][O-].CC(=O)OC1=CC(=O)NC1=O → CC(=O)OC1=CC(O/C=N\O)=NC1=O: 16.8 ± 1.0, -3.9 ± 1.0
- CN=C=N.CP(C)C → C/N=C(\[NH-])[P+](C)(C)C: 16.3 ± 0.6, -1.4 ± 0.6
- CC(N)C=N.COCC(=O)O → COCC(=O)O[C@@H](N)[C@H](C)N: 8.2 ± 0.8, -15.1 ± 0.8
- C[Si](C)(C)C1=CC(=O)NC1=O.NO → C[Si](C)(C)C1=CC(O)(ON)NC1=O: 39.2 ± 0.9, -1.6 ± 0.9
- C=CO.CC#CCN=C=N → CC#CCNC(=N)CC=O: 22.4 ± 0.7, -31.3 ± 0.7
- BO.O=C1C=C(O)C(=O)N1 → O=C1CC(O)(BO)C(=O)N1: 27.6 ± 0.7, -28.5 ± 0.7
- F.N=C=NCCCl → N/C(F)=N/CCCl: 24.4 ± 0.5, -18.0 ± 0.5
- C=C(C)C1=CC(=O)NC1=O.Cl → C/C(CCl)=C1/CC(=O)NC1=O: 33.7 ± 0.8, -16.1 ± 0.8
- CN.COC(=O)CN=C=N → CNC(O)(CN=C=N)OC: 34.2 ± 0.7, -0.6 ± 0.7
- N=C=NCB(O)O.O=COO → N=C(NCB(O)O)OOC=O: 31.3 ± 0.8, -16.6 ± 0.8
- BO.CC(=O)CC1=CC(=O)NC1=O → BO[C@@H]1C(=O)NC(=O)[C@H]1CC(C)=O: 55.0 ± 0.9, -13.2 ± 0.9
- C#[N+][O-].O=C1C=C(CCO)C(=O)N1 → O=C1C=C(CCO)C(=O)N1/C=N\O: 29.8 ± 0.9, -27.3 ± 0.9
- CO.N=C=NCCN → COC(=N)NCCN: 33.9 ± 0.6, -26.6 ± 0.6
- N=C=NCOC(F)(F)F.[SiH4] → FC(F)(F)OC/N=C/N[SiH3]: 34.1 ± 0.7, -44.8 ± 0.7
- N=C=NCC(N)=O.S → N=C(S)NCC(N)=O: 33.9 ± 0.6, -22.6 ± 0.6
- C=CN(C)C.O=C1C=CC(=O)N1 → CC(N(C)C)N1C(=O)C=CC1=O: 16.7 ± 0.8, -21.0 ± 0.8
- CS(=O)CN=C=N.O=CO → [CH2-][S+](CN=C=N)OC(O)O: 44.7 ± 0.7, 31.4 ± 0.7